Calculated start, saddle point and product (gas phase, electronic energies; from a machine-learned potential, ±2 kJ/mol)

CP(C)NC(=S)NO → CP(C)N/C(S)=N\O ([1,3] hydrogen shift)

Reactant (Å):
N -0.34 0.51 0.07
C -0.69 1.00 1.27
S -1.45 0.14 2.46
N -0.43 2.35 1.47
P -0.76 -1.11 -0.45
C -0.02 -0.93 -2.11
C 0.58 -2.07 0.35
O 0.57 2.89 0.62
H 0.24 1.11 -0.49
H -0.21 2.55 2.43
H -0.62 -0.26 -2.72
H 1.02 -0.58 -2.08
H -0.02 -1.91 -2.59
H 1.56 -1.64 0.16
H 0.55 -3.09 -0.04
H 0.40 -2.10 1.42
H 0.12 3.62 0.19

Transition state (Å), 141 kJ/mol above it:
N -0.27 0.50 0.03
C -0.71 1.09 1.15
S -1.78 0.52 2.37
N -0.35 2.29 1.56
P -0.64 -1.15 -0.38
C -0.20 -1.01 -2.15
C 0.87 -1.99 0.23
O 0.70 2.91 0.82
H 0.45 1.02 -0.45
H -1.07 2.02 2.65
H -0.94 -0.42 -2.68
H 0.79 -0.57 -2.30
H -0.19 -2.01 -2.58
H 1.78 -1.52 -0.14
H 0.85 -3.03 -0.10
H 0.87 -1.97 1.31
H 0.34 3.78 0.62

Product (Å), at 21 kJ/mol:
N -0.12 0.53 0.11
C -0.70 1.30 1.08
S -2.05 0.59 1.97
N -0.34 2.49 1.39
P -0.48 -1.12 -0.18
C -0.40 -1.13 -2.01
C 1.15 -1.89 0.17
O 0.76 2.86 0.56
H 0.66 0.99 -0.33
H -2.19 1.70 2.72
H -1.26 -0.61 -2.41
H 0.52 -0.65 -2.37
H -0.42 -2.16 -2.36
H 1.96 -1.40 -0.37
H 1.12 -2.94 -0.12
H 1.34 -1.84 1.24
H 0.94 3.75 0.86

Bond lengths, start to saddle to product (Å; atoms in order): N4–H10 1.01, 1.33, 2.41; S3–H10 2.71, 1.69, 1.34